[R]C=CN(C)C with hydrogen fluoride (addition): calculated barriers against R (electronic energies, gas phase; relative to separate molecules; closed-shell steps only; lowest routes found; ±0.6 kcal/mol)

R = allyl: C=CC/C=C/N(C)C.F → C=CCC(F)CN(C)C

barrier, kcal/mol
CC(C)/C=C/N(C)C.F → CC(C)C(F)CN(C)C: 50.6
CN(C)/C=C/C(=O)O.F → CN(C)CC(F)C(=O)O: 67.0
C=CC/C=C/N(C)C.F → C=CCC(F)CN(C)C: 53.0
C#CC/C=C/N(C)C.F → C#CCC(F)CN(C)C: 53.9
CN(C)/C=C/N.F → CN(C)CC(N)F: 32.5
CC(=O)/C=C/N(C)C.F → CC(=O)C(F)CN(C)C: 62.8
CN(C)/C=C/P(C)C.F → CN(C)CC(F)P(C)C: 56.2
CN(C)/C=C/CO.F → CN(C)CC(F)CO: 54.9
CN(C)/C=C/C(C)(C)C.F → CN(C)CC(F)C(C)(C)C: 53.4
CN(C)/C=C/CCO.F → CN(C)CC(F)CCO: 47.9
CN(C)/C=C/CF.F → CN(C)CC(F)CF: 56.8
COC/C=C/N(C)C.F → COCC(F)CN(C)C: 54.4